NC(=O)CF with 9 partners: lowest calculated barriers found (gas phase, no zero-point energy; reactants and products apart; closed-shell steps only; machine-learned potential, ±0.6 kcal/mol)

ethanol: CCOC(N)(O)CF, barrier 38 kcal/mol, ΔE 2 kcal/mol
hydrogen fluoride: NC(O)(F)CF, barrier 29 kcal/mol, ΔE 2 kcal/mol
trimethylphosphine: C.CP(C)NC(=O)CF, barrier 77 kcal/mol, ΔE -8 kcal/mol
phenol: N[C@@](O)(CF)[C@H]1C=CC=CC1=O, barrier 31 kcal/mol, ΔE 18 kcal/mol
methanol: COC(=O)CF.N, barrier 40 kcal/mol, ΔE 0 kcal/mol
methylamine: CNC(N)(O)CF, barrier 37 kcal/mol, ΔE 1 kcal/mol
formaldehyde oxide: O=C(CF)NCOO, barrier 5 kcal/mol, ΔE -50 kcal/mol
1,3-butadiene: C=CC(C)O/C(N)=C/F, barrier 47 kcal/mol, ΔE 14 kcal/mol
methanethiol: CSC(N)(O)CF, barrier 36 kcal/mol, ΔE 3 kcal/mol